Calculated relative energies of isomers, kJ/mol (electronic energies, gas phase; best shapes found; from a machine-learned potential, ±3 kJ/mol)

CN=C=NC(=O)CCP < CN=C=N[C@@H](O)[C@H]1CP1 < CN=C=N[C@H]1O[C@@H]1CP
0, 70, 136